[R]CC(=O)O with hydroxyborane (addition): computed barriers for 7 substituents R (electronic energies, gas phase; relative to separate molecules; lowest routes found; from a machine-learned potential, ±0.6 kcal/mol)

R = hydroxy: BO.O=C(O)CO → BOC(O)(O)CO

barrier, reaction energy (kcal/mol)
- H  39.3  +4.2
- chloro  39.8  +0.4
- hydroxy  40.8  +4.1
- dimethylamino  41.2  +1.8
- methoxy  41.2  +1.2
- trifluoromethyl  41.4  +2.3
- methylsulfonyl  43.4  -1.3